Lowest calculated barriers found (electronic energies, gas phase; relative to the pair in contact; products in contact; closed-shell steps only; machine-learned potential)

Start: NC(=O)/C=C/O.[Br-]
→ NC(=O)/C=[C-]/Br.O: Ea = 82.1 ± 0.7 kcal/mol, reaction energy +59.7 ± 0.6 kcal/mol


Start: CC(=O)C/C=C/O.[Br-]
→ CC(=O)C/C=[C-]\Br.O: Ea = 73.9 ± 0.6 kcal/mol, reaction energy +45.2 ± 0.6 kcal/mol


Start: C=CO.[Br-]
→ CC=O.[Br-]: Ea = 41.9 ± 0.3 kcal/mol, reaction energy -3.0 ± 0.3 kcal/mol  (hydrogen shift, carried by another molecule)
→ C=CBr.[OH-]: Ea = 83.6 ± 0.3 kcal/mol, reaction energy +65.8 ± 0.4 kcal/mol  (substitution at carbon)


Start: O/C=C/CO.[Br-]
→ O.OC/C=[C-]/Br: Ea = 79.4 ± 0.5 kcal/mol, reaction energy +56.8 ± 0.4 kcal/mol


Start: CC(=O)/C=C/O.[Br-]
→ CC(=O)CC=O.[Br-]: Ea = 31.4 ± 0.5 kcal/mol, reaction energy +4.6 ± 0.5 kcal/mol  (hydrogen shift, carried by another molecule)


Start: CS/C=C\O.[Cl-]
→ CCl.O/C=C\[S-]: Ea = 24.3 ± 0.4 kcal/mol, reaction energy +13.2 ± 0.4 kcal/mol  (substitution at carbon)
→ C[S-].O/C=C\Cl: Ea = 57.5 ± 0.4 kcal/mol, reaction energy +24.6 ± 0.4 kcal/mol  (substitution at carbon)


Start: CC(C)/C=C\O.[Cl-]
→ CC(C)/C=C\Cl.[OH-]: Ea = 77.7 ± 0.5 kcal/mol, reaction energy +63.6 ± 0.5 kcal/mol  (substitution at carbon)
→ CC(C)/C=C/Cl.[OH-]: Ea = 83.4 ± 0.5 kcal/mol, reaction energy +57.2 ± 0.5 kcal/mol  (substitution at carbon)


Start: CS(=O)(=O)/C=C\O.[Cl-]
→ CS(=O)(=O)CC=O.[Cl-]: Ea = 24.7 ± 0.6 kcal/mol, reaction energy +3.9 ± 0.6 kcal/mol  (hydrogen shift, carried by another molecule)
→ CCl.O=S([O-])/C=C\O: Ea = 55.0 ± 0.6 kcal/mol, reaction energy +37.3 ± 0.6 kcal/mol  (substitution at carbon)
→ C#CO.CS(=O)[O-].Cl: Ea = 87.8 ± 0.7 kcal/mol, reaction energy +72.0 ± 0.6 kcal/mol  (loss of hydrogen chloride)